Loss of carbon dioxide: 10 computed examples (electronic energies, gas phase; products apart; closed-shell steps only; from a machine-learned potential)

(barrier, reaction energy; kcal/mol)
O=C(O)[C@@H]1C=CCC[C@H]1Br | BrC1C=CCCC1.O=C=O | 46.5 ± 0.7 | -5.3 ± 0.7
CN(C)[C@@H]1CCC=C[C@@H]1C(=O)O | CN(C)C1C=CCCC1.O=C=O | 46.8 ± 0.8 | -4.8 ± 0.8
O=C(O)[C@@H]1C=CCC[C@H]1CO | O=C=O.OCC1C=CCCC1 | 49.3 ± 0.4 | -3.7 ± 0.5
CN(C)[C@@H]1CCC=C[C@@H]1C(=O)O | CN(C)C1CC=CCC1.O=C=O | 52.1 ± 0.8 | -5.4 ± 0.8
O=C(O)[C@@H]1C=CCC[C@H]1Br | BrC1CC=CCC1.O=C=O | 74.2 ± 0.7 | -5.3 ± 0.7
C[C@@]1(Br)C(C(=O)O)=CC[C@@H]1N | C[C@@]1(Br)C=CC[C@@H]1N.O=C=O | 75.4 ± 0.8 | -1.9 ± 0.8
C[C@@H]1C=CCC[C@H]1C(=O)O | CC1C=CCCC1.O=C=O | 75.9 ± 0.4 | -3.3 ± 0.4
C#C[C@@H]1C=CCC[C@H]1C(=O)O | C#CC1C=CCCC1.O=C=O | 76.2 ± 0.5 | -4.2 ± 0.4
O=C(O)C[C@@H]1C=CCC[C@@H]1S | C[C@@H]1C=CCC[C@@H]1S.O=C=O | 78.1 ± 0.8 | -4.9 ± 0.8
O=C(O)CC1C=CCCC1 | CC1C=CCCC1.O=C=O | 78.5 ± 0.4 | -4.7 ± 0.4